Easiest reactions found, calculated (electronic energies, gas phase; relative to separate molecules; products apart, ions in contact; from a machine-learned potential)

**CSC=O.O=[O+][O-]**

| product | barrier (kcal/mol) | reaction energy (kcal/mol) | kind |
|---|---|---|---|
| C[S+]=O.O=CO[O-] | 14.4 ± 1.2 | -44.2 ± 1.2 |  |
| C[S+]=C=O.[O-]OO | 16.9 ± 2.3 | 5.5 ± 2.4 | hydrogen transfer between molecules |
| CSC(=O)OOO | 17.6 ± 2.3 | -58.7 ± 1.1 | addition |
| CSC1OOOO1 | 25.7 ± 1.4 | 14.9 ± 1.4 | [3+2] cycloaddition |
| C=[S+]C=O.[O-]OO | 28.2 ± 2.3 | 17.7 ± 2.4 | hydrogen transfer between molecules |

**O=CC=O.O=[O+][O-]**

| product | barrier (kcal/mol) | reaction energy (kcal/mol) | kind |
|---|---|---|---|
| O=CC1OOOO1 | 16.6 ± 0.4 | 5.8 ± 0.3 | [3+2] cycloaddition |
| O=CC(=O)OOO | 20.2 ± 2.0 | -60.5 ± 0.3 | addition |

**O=Cc1ccccc1.O=[O+][O-]**

| product | barrier (kcal/mol) | reaction energy (kcal/mol) | kind |
|---|---|---|---|
| O=CC1=CC=C[C@@H]2OOO[C@H]12 | 13.6 ± 0.5 | -21.9 ± 0.6 | [3+2] cycloaddition |
| O=C[C@@]12C=CC=C[C@@H]1OOO2 | 14.4 ± 0.5 | -17.8 ± 0.5 | [3+2] cycloaddition |
| O=C(OOO)c1ccccc1 | 15.8 ± 2.0 | -63.5 ± 0.4 | addition |
| O=CC1=C[C@@H]2OOO[C@@H]2C=C1 | 16.9 ± 0.5 | -21.7 ± 0.5 | [3+2] cycloaddition |
| c1ccc(C2OOOO2)cc1 | 19.9 ± 0.4 | 9.0 ± 0.5 | [3+2] cycloaddition |
| O=Cc1cccc(OOO)c1 | 34.3 ± 2.1 | -44.5 ± 0.4 | addition |
| O=Cc1ccc(OOO)cc1 | 34.4 ± 2.1 | -45.3 ± 0.4 | addition |
| O=Cc1ccccc1OOO | 34.5 ± 2.1 | -43.7 ± 0.4 | addition |

**CP(C)C=O.O=[O+][O-]**

| product | barrier (kcal/mol) | reaction energy (kcal/mol) | kind |
|---|---|---|---|
| CP1(C)(C=O)OOO1 | -2.5 ± 0.8 | -59.4 ± 0.8 | [3+1] cycloaddition |

**O=CCl.O=[O+][O-]**

| product | barrier (kcal/mol) | reaction energy (kcal/mol) | kind |
|---|---|---|---|
| O=C(Cl)OOO | 22.2 ± 2.2 | -56.0 ± 1.1 | addition |

**C=O.O=COO**

| product | barrier (kcal/mol) | reaction energy (kcal/mol) | kind |
|---|---|---|---|
| O=COOCO | 25.1 ± 0.2 | -17.7 ± 0.2 | addition |
| OC1OCOO1 | 28.0 ± 0.3 | -13.2 ± 0.2 |  |
| O=COCOO | 39.3 ± 0.3 | -17.1 ± 0.2 |  |

**NC=O.Oc1ccccc1**

| product | barrier (kcal/mol) | reaction energy (kcal/mol) | kind |
|---|---|---|---|
| N[C@@H](O)[C@@H]1C=CC=CC1=O | 29.6 ± 0.7 | 17.3 ± 0.7 | addition |
| N[C@@H]1O[C@H]2C=C[C@]1(O)C=C2 | 57.1 ± 0.8 | 36.0 ± 0.7 | [4+2] cycloaddition |
| NC(=O)C1(O)C=CCC=C1 | 59.1 ± 0.8 | 6.5 ± 0.7 | addition |
| N=COC1C=C(O)C=CC1 | 59.6 ± 0.7 | 28.0 ± 0.7 | addition |
| N[C@@H]1O[C@@H]2C=C[C@H]1C=C2O | 60.9 ± 0.7 | 40.3 ± 0.7 | [4+2] cycloaddition |
| N=COC1C=CC(O)=CC1 | 65.8 ± 0.7 | 31.4 ± 0.7 | addition |
| O=CNC1C=C(O)C=CC1 | 72.9 ± 0.8 | 12.9 ± 0.7 | addition |
| NCOC1C=CC=CC1=O | 74.3 ± 0.7 | 31.8 ± 0.7 | addition |
| O=CN[C@@H]1C=CC=C[C@H]1O | 76.7 ± 0.7 | 17.2 ± 0.7 | addition |
| O=CN[C@H]1C=C[C@H](O)C=C1 | 76.7 ± 0.7 | 19.6 ± 0.7 | addition |

**C=O.Oc1ccccc1**

| product | barrier (kcal/mol) | reaction energy (kcal/mol) | kind |
|---|---|---|---|
| O=C1C=CC=CC1CO | 20.0 ± 0.4 | -2.7 ± 0.4 | addition |
| OC1=C[C@@H]2C=C[C@H]1CO2 | 36.2 ± 0.4 | 17.5 ± 0.4 | [4+2] cycloaddition |
| O[C@]12C=C[C@H](C=C1)OC2 | 39.4 ± 0.4 | 21.2 ± 0.4 | [4+2] cycloaddition |
| OC1=C[C@@H]2C=C[C@H]1OC2 | 40.2 ± 0.4 | 18.6 ± 0.4 | [4+2] cycloaddition |
| O=C[C@H]1C=C[C@H](O)C=C1 | 54.6 ± 0.4 | 8.3 ± 0.4 | addition |
| O=CC1C=CCC=C1O | 55.3 ± 0.4 | 3.3 ± 0.4 | addition |
| COC1C=CC=CC1=O | 55.5 ± 0.4 | 12.9 ± 0.4 | addition |
| O=CC1C=CCC(O)=C1 | 57.6 ± 0.4 | 2.4 ± 0.4 | addition |

**COCC=O.Oc1ccccc1**

| product | barrier (kcal/mol) | reaction energy (kcal/mol) | kind |
|---|---|---|---|
| COC[C@@H](O)[C@H]1C=CC=CC1=O | 21.6 ± 0.5 | 0.6 ± 0.5 | addition |

**O=CS.Oc1ccccc1**

| product | barrier (kcal/mol) | reaction energy (kcal/mol) | kind |
|---|---|---|---|
| O=C1C=CC=C[C@@H]1[C@H](O)S | 29.2 ± 0.7 | 9.5 ± 0.7 | addition |
| O=COc1ccccc1.S | 39.8 ± 0.7 | -4.0 ± 0.7 |  |
| OC1=CC(OC=S)CC=C1 | 41.2 ± 0.8 | 17.5 ± 0.7 | addition |
| OC1=C[C@@H]2C=C[C@H]1[C@@H](S)O2 | 45.9 ± 0.7 | 28.4 ± 0.7 | [4+2] cycloaddition |
| OC1=C[C@@H]2C=C[C@H]1O[C@H]2S | 50.4 ± 0.7 | 29.1 ± 0.7 | [4+2] cycloaddition |
| O[C@@H]1C=CC=C[C@H]1OC=S | 55.5 ± 0.7 | 24.2 ± 0.7 | addition |

**N#CC=O.Oc1ccccc1**

| product | barrier (kcal/mol) | reaction energy (kcal/mol) | kind |
|---|---|---|---|
| N#C[C@@H](O)[C@@H]1C=CC=CC1=O | 17.9 ± 0.8 | -4.8 ± 0.8 | addition |
| N#C[C@@H]1O[C@]2(O)C=C[C@H]1C=C2 | 26.9 ± 0.8 | 11.9 ± 0.8 | [4+2] cycloaddition |
| N#CC(O)Oc1ccccc1 | 34.5 ± 0.8 | -13.7 ± 0.8 | addition |
| N#C[C@@H]1O[C@@H]2C=C[C@H]1C=C2O | 35.5 ± 0.8 | 15.3 ± 0.8 | [4+2] cycloaddition |
| N#CC(=O)C1C=CCC=C1O | 52.4 ± 0.8 | 3.8 ± 0.8 | addition |
| N#CC(=O)C1C=CCC(O)=C1 | 53.1 ± 0.8 | 1.9 ± 0.8 | addition |

**O=CB(O)O.Oc1ccccc1**

| product | barrier (kcal/mol) | reaction energy (kcal/mol) | kind |
|---|---|---|---|
| OB(O)[C@@H]1O[C@H]2C=C[C@]1(O)C=C2 | 36.8 ± 0.9 | 20.5 ± 0.9 | [4+2] cycloaddition |
| OB(O)[C@@H]1O[C@H]2C=C[C@@H]1C=C2O | 37.9 ± 0.8 | 16.8 ± 0.9 | [4+2] cycloaddition |
| C=O.OB(O)Oc1ccccc1 | 42.8 ± 0.9 | -24.5 ± 0.8 |  |
| O=C(B(O)O)C1C=CCC=C1O | 56.5 ± 1.0 | 4.3 ± 0.9 | addition |
| O=CB(O)OC1C=CC(O)=CC1 | 66.9 ± 0.9 | 20.2 ± 0.8 | addition |
| O=CB(O)OC1CC=CC=C1O | 68.2 ± 0.8 | 20.0 ± 0.8 | addition |
| O=CB(O)O[C@H]1C=C[C@H](O)C=C1 | 79.4 ± 0.9 | 27.8 ± 0.8 | addition |